Loss of hydrogen sulfide, calculated (gas phase, no zero-point energy; products apart; ±3 kJ/mol)

(barrier, reaction energy; kJ/mol)
CCOC(O)(S)C(C)=N → CCOC(=O)C(C)=N.S: 153, -22
NC[C@H](CF)N[C@H](N)S → N=CNC(CN)CF.S: 223, +21
C[C@H](Cl)CN[C@@](C)(S)Cl → C/C(Cl)=N/CC(C)Cl.S: 182, +44
C=C1ONC=NC1S → C=C1C=NC=NO1.S: 163, +30
C[C@H]1[C@@H](N)NC[C@]1(O)S → C[C@@H]1C(=O)CN[C@@H]1N.S: 205, +34
CN1CC([C@H](O)S)=C[C@@H]1F → CN1CC(C=O)=CC1F.S: 187, +38